Calculated reaction energies (gas phase, no zero-point energy; reactants and products apart; closed-shell steps only; ±0.5 kcal/mol)

# C=C1CN=C1C.CC1(OP)CO1

| product | reaction energy (kcal/mol) | kind |
|---|---|---|
| C=C1C[N+](CC(C)([O-])OP)=C1C | -2.2 |  |


# CC(=O)CN(C)S

| product | reaction energy (kcal/mol) | kind |
|---|---|---|
| CN1CC(C)(O)S1 | +10.1 |  |
| CC(=O)/C=[N+](\C)[S-].[H][H] | +32.3 | loss of hydrogen |
| C/C(O)=C\N(C)S | +11.1 | [1,3] hydrogen shift |
| C=NC.CC(=O)S | +4.8 |  |
| C=C(O)CN(C)S | +11.8 | [1,3] hydrogen shift |
| C.CN1CC(=O)S1 | +12.8 | loss of methane |


# CC[C@](C)([C@H](C)N)[C@@H](C)[SiH3]

| product | reaction energy (kcal/mol) | kind |
|---|---|---|
| C=C[C@@](C)(CC)[C@@H](C)[SiH3].N | +14.9 | loss of ammonia |
| C.CC[C@](C)(C=N)[C@@H](C)[SiH3] | +13.5 | loss of methane |
| CC=N.CC[C@@H](C)[C@@H](C)[SiH3] | +16.2 |  |